Computed reactions and barriers (electronic energies, gas phase; reactants and products apart; closed-shell steps only; machine-learned potential, ±0.6 kcal/mol)

C=C=[C:1]=C(N)/C=C\[OH:2] → C=C=[CH:1]/C(N)=C\C=[O:2] ([1,5] hydrogen shift): broken O2–H3; formed C1–H3; Ea = 11 kcal/mol, energy change -17 kcal/mol

C=C=C=[C:1](/C=C\[OH:3])[NH2:2] → C=C=C=[C:1]=CC=[O:3].[NH3:2] (loss of ammonia): broken C1–N2, O3–H4; formed N2–H4; Ea = 40 kcal/mol, energy change 25 kcal/mol

C=C=[C:1]=C(/C=C\O)[NH2:2] → C=C=[CH:1]C(/C=C\O)=[NH:2] ([1,3] hydrogen shift): broken N2–H3; formed C1–H3; Ea = 53 kcal/mol, energy change -16 kcal/mol

O/C=C\C(=C=C=[CH2:1])[NH2:2] → O/C=C\C(C#C[CH3:1])=[NH:2] ([1,5] hydrogen shift): broken N2–H3; formed C1–H3; Ea = 54 kcal/mol, energy change -11 kcal/mol

* * *

CCCN[CH:1](OC)[CH2:2][OH:3] → CCCN[CH2:1]OC.[CH2:2]=[O:3] (loss of formaldehyde): broken C1–C2, O3–H4; formed C1–H4; Ea = 100 kcal/mol, energy change 22 kcal/mol

COC(CO)[NH:3][CH2:2][CH2:1]C → COC(CO)[N:3]=[CH2:2].C[CH3:1] (loss of ethane): broken C1–C2, N3–H4; formed C1–H4; Ea = 104 kcal/mol, energy change 19 kcal/mol

* * *

C1NOC1[CH:2]=[S:1].C=C/[C:3](C)=C\[SH:4] → C=C[C@:3](C)(C=[S:4])[C@H:2]([C@@H]1CNO1)[SH:1] (addition): broken S4–H5; formed S1–H5, C2–C3; Ea = 13 kcal/mol, energy change -18 kcal/mol

C1NOC1[CH:2]=[S:1].C=C/C([CH3:3])=[CH:4]\S → C=CC(=[CH2:3])[C@@H:4](S)[C@H:2]([C@@H]1CNO1)[SH:1] (addition): broken C3–H5; formed S1–H5, C2–C4; Ea = 23 kcal/mol, energy change -22 kcal/mol